Calculated reactions (gas phase, electronic energies; products apart; from a machine-learned potential, ±0.6 kcal/mol)

CS[NH:3]COC[C:2](N)=[CH2:1] → CS[N:3]1COC[C:2]1(N)[CH3:1] (rearrangement): broken N3-H4; formed C1-H4, C2-N3; activation energy 47.0 kcal/mol, reaction energy -11.5 kcal/mol

CSN[CH2:4][O:3][CH2:2]C(N)=[CH2:1] → CSN[CH:4]=[O:3].NC([CH3:1])=[CH2:2] (fragmentation): broken C2-O3, C4-H5; formed C1-H5; activation energy 48.8 kcal/mol, reaction energy -11.5 kcal/mol

CS[NH:5][CH2:4][O:3][CH2:2]C(N)=[CH2:1] → CS[NH:5][CH2:1]C(N)=[CH2:2].[O:3]=[CH2:4] (loss of formaldehyde): broken C2-O3, C4-N5; formed C1-N5; activation energy 65.6 kcal/mol, reaction energy 15.0 kcal/mol

C=C(N)[CH2:1][O:2][CH2:3]NSC → C=C(N)[CH:1]=[O:2].CSN[CH3:3] (fragmentation): broken C1-H4, O2-C3; formed C3-H4; activation energy 66.0 kcal/mol, reaction energy 4.8 kcal/mol

CSNCOCC(=[CH2:1])[NH2:2] → CSNCOCC([CH3:1])=[NH:2] ([1,3] hydrogen shift): broken N2-H3; formed C1-H3; activation energy 67.3 kcal/mol, reaction energy -1.6 kcal/mol

C=[C:1]([NH2:2])[CH2:3][O:4]CNSC → C=[C:1]=[NH:2].CSNC[OH+:4][CH2-:3] (fragmentation): broken C1-C3, N2-H5; formed O4-H5; activation energy 104.2 kcal/mol, reaction energy 115.0 kcal/mol

C=C(CC)/C([SH:1])=[N:2]\O → C=C(CC)C(=[S:1])[NH:2]O ([1,3] hydrogen shift): broken S1-H3; formed N2-H3; activation energy 30.5 kcal/mol, reaction energy -7.3 kcal/mol

CCC(/C(S)=N\[OH:2])=[CH2:1] → CC/C(=C(\S)N=[O:2])[CH3:1] ([1,5] hydrogen shift): broken O2-H3; formed C1-H3; activation energy 34.9 kcal/mol, reaction energy 6.2 kcal/mol

CO/C(C(C)=[CH2:1])=[CH:2]\Br → COC1=C(C)[CH2:1][CH:2]1Br (ring closure (ring of 4)): formed C1-C2; activation energy 36.0 kcal/mol, reaction energy 1.8 kcal/mol

CC(=[CH2:1])/[C:2](=C/Br)[O:3][CH3:4] → CC([CH3:1])=[C:2]=CBr.[O:3]=[CH2:4] (loss of formaldehyde): broken C2-O3, C4-H5; formed C1-H5; activation energy 64.4 kcal/mol, reaction energy 23.9 kcal/mol

C=C(C)/C(=[CH:1]/Br)[O:2][CH3:3] → C=C(C)C([CH:1](Br)[CH3:3])=[O:2] ([1,3] shift of a group): broken O2-C3; formed C1-C3; activation energy 75.3 kcal/mol, reaction energy -25.4 kcal/mol

C=[C:1](C)/[C:2](OC)=[CH:3]/[Br:4] → C=[C:1](C)/[CH:3]=[C:2](\OC)[Br:4] (rearrangement): broken C1-C2, C3-Br4; formed C1-C3, C2-Br4; activation energy 86.2 kcal/mol, reaction energy -1.0 kcal/mol

O[C@H]([SiH3])[C@:1]12[CH2:2][C@H:3]1[CH2:4]2 → OC([SiH3])[C:1](=[CH2:2])[CH:3]=[CH2:4] (rearrangement): broken C1-C4, C2-C3; activation energy 41.2 kcal/mol, reaction energy -26.1 kcal/mol

C1[C@@H]2C[C@]12[C@H:2]([OH:1])[SiH3:3] → C1[C@@H]2C[C@]12[CH:2]=[SiH2:3].[OH2:1] (loss of water): broken O1-C2, Si3-H4; formed O1-H4; activation energy 66.4 kcal/mol, reaction energy 23.9 kcal/mol

[SiH3][C@H:2]([OH:1])[C@@:3]12C[C@@H]1C2 → C1[C@@H]2C[C@H:3]12.[SiH3][CH:2]=[O:1] (fragmentation): broken O1-H4, C2-C3; formed C3-H4; activation energy 81.0 kcal/mol, reaction energy 22.0 kcal/mol

FC(C1=C([SH:2])C1)=[CH2:1] → F/C(=C1\CC1=[S:2])[CH3:1] ([1,5] hydrogen shift): broken S2-H3; formed C1-H3; activation energy 25.1 kcal/mol, reaction energy -7.7 kcal/mol

C=C(F)[C:1]1=[C:2]([SH:3])C1 → C=C(F)[C@:1]12C[C@H:2]1[S:3]2 (rearrangement): broken S3-H4; formed C1-S3, C2-H4; activation energy 45.8 kcal/mol, reaction energy -4.1 kcal/mol

C=[C:1](C1=C([SH:3])C1)[F:2] → C=[C:1]=C1CC1=[S:3].[FH:2] (loss of hydrogen fluoride): broken C1-F2, S3-H4; formed F2-H4; activation energy 50.9 kcal/mol, reaction energy 21.2 kcal/mol

C=C(F)C1=[C:1]([SH:2])[CH2:3]1 → C=C(F)C(=[C:1]=[S:2])[CH3:3] (rearrangement): broken C1-C3, S2-H4; formed C3-H4; activation energy 51.7 kcal/mol, reaction energy -28.9 kcal/mol

FC(C1=C(S)[CH2:2]1)=[CH2:1] → F/C(=C1C(S)=[CH:2]\1)[CH3:1] ([1,5] hydrogen shift): broken C2-H3; formed C1-H3; activation energy 64.2 kcal/mol, reaction energy 8.6 kcal/mol

CC1OC(N)=C/C1=[C:1](\[NH2:2])[OH:3] → CC1OC(N)=CC1=[C:1]=[O:3].[NH3:2] (loss of ammonia): broken C1-N2, O3-H4; formed N2-H4; activation energy 39.6 kcal/mol, reaction energy 20.5 kcal/mol

C[CH:1]1/C(=C(\O)[NH2:4])[CH:3]=C(N)[O:2]1 → C/[CH:1]=C(\C(O)=[NH:4])[CH2:3]C(N)=[O:2] (rearrangement): broken C1-O2, N4-H5; formed C3-H5; activation energy 48.0 kcal/mol, reaction energy -20.7 kcal/mol

NC1=C/C(=C(\N)[OH:3])[CH:2]([CH3:1])O1 → NC(c1cc(N)o[cH:2]1)=[O:3].[CH4:1] (loss of methane): broken C1-C2, O3-H4; formed C1-H4; activation energy 55.0 kcal/mol, reaction energy -11.8 kcal/mol

CC1/C(=C(/N)O)C=[C:2]([NH2:3])[O:1]1 → CC(/C(C=[C:2]=[NH:3])=C(/N)O)[OH:1] (rearrangement): broken O1-C2, N3-H4; formed O1-H4; activation energy 66.1 kcal/mol, reaction energy 18.3 kcal/mol

CC1OC(N)=C/C1=[C:1](\[NH2:2])[OH:3] → CC1OC(N)=CC1=[C:1]=[NH:2].[OH2:3] (loss of water): broken C1-O3, N2-H4; formed O3-H4; activation energy 66.3 kcal/mol, reaction energy 25.6 kcal/mol